Calculated reaction energies (electronic energies, gas phase; products apart; closed-shell steps only; from a machine-learned potential)

**C[SiH]1CN=C1N=C=C=S**

| product | reaction energy (kcal/mol) |
|---|---|
| C=N/C(N=C=C=S)=[SiH]/C | +17.8 ± 2.1 |
| C=NC1=NC(=C=S)[SiH]1C | -21.8 ± 2.1 |

**NCCNSCO**

| product | reaction energy (kcal/mol) |
|---|---|
| C=CNSCO.N | +12.3 ± 0.5 |
| NCCNCSO | -1.1 ± 0.5 |

**C=C1CC(C=O)(OC)O1**

| product | reaction energy (kcal/mol) |
|---|---|
| COC1(C=O)CC(=O)C1 | -10.7 ± 0.4 |

**CNCCCP**

| product | reaction energy (kcal/mol) |
|---|---|
| CCCN(C)P | -3.1 ± 0.4 |
| C=N.CCCP | +14.5 ± 0.4 |
| C=P.CCNC | +23.9 ± 0.4 |

**C[C@H]1O[C@H](N)[C@H](F)OP1**

| product | reaction energy (kcal/mol) |
|---|---|
| C[C@@H](O)PO[C@@H](F)C=N | +13.5 ± 0.6 |
| C/C=P/O[C@@H](F)[C@@H](N)O | +3.9 ± 0.6 |
| C=CPO[C@@H](F)[C@@H](N)O | +8.9 ± 0.6 |
| CC(O/C(N)=C\F)PO | +19.9 ± 0.6 |

**CC(C)(CN)/C(O)=N\S**

| product | reaction energy (kcal/mol) |
|---|---|
| CC(C)(CN)C(=O)NS | -11.2 ± 0.6 |
| CC(C)CN.O=C=NS | +10.0 ± 0.6 |
| C=N.CC(C)/C(O)=N\S | +20.2 ± 0.6 |